Isomers, calculated energies in kcal/mol (gas phase, electronic energies; best shapes found; from a machine-learned potential)

| isomer | energy |
|---|---|
| CN(O)C(CO)CC(N)=S | 0.0 |
| CN(O)[C@@H]1CO[C@@](N)(S)C1 | 6.7 ± 0.7 |
| CN(O)C(/C=C(\N)S)CO | 19.7 ± 0.7 |

| isomer | energy |
|---|---|
| CCC(N)=S | 0.0 |
| CC(=N)CS | 12.4 ± 0.3 |
| CC1(N)CS1 | 13.8 ± 0.3 |
| C/C(N)=C\S | 14.7 ± 0.3 |
| C=C(N)CS | 15.1 ± 0.4 |
| CC(N)C=S | 19.1 ± 0.3 |
| NC1CSC1 | 19.4 ± 0.3 |

| isomer | energy |
|---|---|
| C/C(Br)=C(\N)CCl | 0.0 |
| C=C(N)C(C)(Cl)Br | 1.7 ± 0.5 |
| C[C@@]1(Br)N[C@H]1CCl | 13.8 ± 0.5 |
| C/C(Br)=C(\[NH3+])[CH-]Cl | 60.1 ± 0.5 |

| isomer | energy |
|---|---|
| CN1SC1=N | 0.0 |
| C[NH+]1N=C1[S-] | 13.9 ± 0.4 |
| CN1NC1=S | 15.5 ± 0.3 |

| isomer | energy |
|---|---|
| FC1CSC=C1Cl | 0.0 |
| FC1SCC=C1Cl | 0.3 ± 0.5 |
| C=CC(Cl)C(F)=S | 15.3 ± 0.5 |
| C=C/C(Cl)=C(/F)S | 19.1 ± 0.5 |
| C=C[C@@]1(Cl)S[C@@H]1F | 22.4 ± 0.5 |

| isomer | energy |
|---|---|
| C[C@@H](N)[C@@H]1S[C@@H]1N | 0.0 |
| CC(N)/C(S)=C\N | 2.9 ± 0.5 |
| CC(N)C(=S)CN | 5.6 ± 0.5 |
| NC[C@@]1(S)C[C@@H]1N | 16.0 ± 0.5 |

| isomer | energy |
|---|---|
| C/C=C/[Si](C)([SiH2]O)[SiH2]F | 0.0 |
| C[C@@]1(F)C[Si@@](C)([SiH3])[SiH2]O1 | 28.9 ± 0.6 |
| C[C@@]1(F)C[Si@](C)([SiH3])[SiH2]O1 | 29.3 ± 0.6 |
| C/C(F)=C/[Si](C)([SiH3])[SiH2]O | 40.8 ± 0.6 |

| isomer | energy |
|---|---|
| N#CC(N)C(=O)O | 0.0 |
| N#CC(N)(O)C=O | 19.7 ± 0.5 |
| N#CC(=N)C(O)O | 21.0 ± 0.5 |
| N#C[C@@]1(N)O[C@@H]1O | 33.3 ± 0.5 |

| isomer | energy |
|---|---|
| C[C@@]12CO[C@@H](O1)[C@](C)(F)N2 | 0.0 |
| CC1=N[C@@](C)(F)[C@H](O)OC1 | 0.3 ± 0.7 |
| C/C(COC=O)=N/C(C)F | 1.3 ± 0.7 |
| C/C(CO)=N/C(C)(F)C=O | 14.5 ± 0.7 |

| isomer | energy |
|---|---|
| CNC(=O)C1CCNC1 | 0.0 |
| C=C(CCN)C(=O)NC | 8.8 ± 0.6 |
| C=C(CCN)/C(O)=N\C | 23.5 ± 0.6 |
| CNC1(O)C/C1=C/CN | 55.8 ± 0.6 |